Lowest calculated barriers found (electronic energies, gas phase; closed-shell steps only; from a machine-learned potential)

product, reaction energy, barrier (kcal/mol)

From C[C@H]1O[C@]1(C)C=N
C=C(C=N)C(C)O	-11.4 ± 0.5	63.6 ± 0.5
C[C@@H](O)[C@@]1(C)C=N1	13.6 ± 0.5	64.3 ± 2.1
C=CC(C)(O)C=N	-8.5 ± 0.5	66.2 ± 0.5
CC(=C=N)C(C)O	-1.7 ± 0.5	78.3 ± 0.5
From CC1(S)CSON=C(N)O1
CC(=S)CSONC(N)=O	-6.6 ± 0.7	30.0 ± 0.7
CC(=S)CSO/N=C(/N)O	-2.5 ± 0.7	42.9 ± 0.7
C=C(S)CSO/N=C(/N)O	2.5 ± 0.7	44.7 ± 0.7
C/C(S)=C/SONC(N)=O	-6.0 ± 0.7	44.7 ± 0.7
C=C(S)CSONC(N)=O	-3.5 ± 0.7	44.9 ± 0.7
CC1(S)CSONC(=N)O1	5.1 ± 0.7	50.5 ± 0.7  ([1,3] hydrogen shift)
C[C@](S)(C=S)O[C@@H](N)N=O	23.9 ± 0.7	55.4 ± 0.7
C[C@](S)(C=S)O[C@H](N)N=O	24.5 ± 0.7	58.0 ± 0.7
CC(O)(S)CSON=C=N	23.8 ± 0.7	60.8 ± 0.7
From CC/C(N=O)=C(\Cl)ON
CCC1=NOC1(Cl)ON	-8.1 ± 0.6	34.0 ± 0.7  (ring closure (ring of 4))